Computed reactions, easiest found (electronic energies, gas phase; reactants and products apart; machine-learned potential)

From C=C(OC)C(C)(F)Cl
- C=C(F)C(=C)OC.Cl: barrier 219 ± 2 kJ/mol; ΔE 75 ± 2 kJ/mol  (loss of hydrogen chloride)
- C=C(Cl)C(=C)OC.F: barrier 270 ± 2 kJ/mol; ΔE 60 ± 2 kJ/mol  (loss of hydrogen fluoride)
- C#CC(C)(F)Cl.CO: barrier 343 ± 2 kJ/mol; ΔE 164 ± 2 kJ/mol  (loss of methanol)

---

From CC#C[C@@H](/C=C/Cl)[C@H](N)C=N
- CC(=C=C/C=C/Cl)N/C=C\N: barrier 155 ± 3 kJ/mol; ΔE 1 ± 3 kJ/mol  ([3,3] sigmatropic shift)
- C=C=C1[C@H]([C@H](N)C=N)[C@H]1CCl: barrier 254 ± 3 kJ/mol; ΔE 60 ± 3 kJ/mol
- CC1=C=C(/C=C/Cl)[C@H](N)[C@@H]1N: barrier 262 ± 9 kJ/mol; ΔE 99 ± 9 kJ/mol
- CC1=CC([C@H](N)C=N)=C[C@@H]1Cl: barrier 286 ± 3 kJ/mol; ΔE -142 ± 3 kJ/mol

---

From CCCSCO.NSC1ONO1
- CCC[S+](CO)NOC([O-])SN: barrier 94 ± 4 kJ/mol; ΔE -105 ± 4 kJ/mol